Isomers by computed energy, kcal/mol (gas phase, no zero-point energy; best shapes found; ±0.5 kcal/mol)

isomer,energy
ClC1CCCOC1,0
C=CCOC(C)Cl,18
C=CCOCCCl,25

isomer,energy
C/C=C(C)/C(S)=N/N,0
CC/C(C)=C(\[S-])N=[NH2+],15
C=C/C(C)=C(/S)NN,15

isomer,energy
BCCN(C)C,0
BC(C)N(C)C,2
[BH3-]CC=[N+](C)C,9

isomer,energy
C/C=C1/C=CC[SiH2]1,0
CC1=C=CCC[SiH2]1,29
CC#C/C=C\C[SiH3],34
C=CC=C=C(C)[SiH3],35
CC=C=C/C=C\[SiH3],38
CC=C=CC1C[SiH2]1,48

isomer,energy
CCC(F)(Cl)OC,0
CCC(C)(F)OCl,32
CCC(C)(Cl)OF,72